Loss of ethane, calculated reaction energy and barrier (electronic energies, gas phase; products apart; closed-shell steps only)

reaction energy, barrier in kcal/mol
CC[C@](C)(SC)[C@@H](C)[SiH3]>>CC.CS/C(C)=C(\C)[SiH3]  19.0 ± 0.6  109.0 ± 0.6
C=C(C)C(CC)(CC)PF>>C=C(C)/C(CC)=P/F.CC  10.9 ± 0.7  83.2 ± 2.2
CC[C@H](O)O[C@H](Cl)C=N>>CC.N=CC(Cl)OC=O  5.8 ± 0.6  93.4 ± 0.6
CCC(O)(CC)PC>>CC.CCC(=O)PC  7.8 ± 0.6  86.8 ± 0.6
C=C(C)C(CC)(CC)PF>>C=C(C)/C(CC)=P\F.CC  12.1 ± 0.7  90.7 ± 0.7
CCC/C=C(\N)C(C)S>>C=CC(=N)C(C)S.CC  22.4 ± 0.6  71.2 ± 0.6
CCC(O)(C#N)ON>>CC.N#CC(=O)ON  11.2 ± 0.6  90.2 ± 0.6
CCC(C)/C(C=S)=C(/N)O>>C/C=C(/C=S)C(N)=O.CC  10.6 ± 0.7  57.4 ± 0.7
CC/C(C)=N\CCSC>>C=C=NCCSC.CC  31.2 ± 0.6  107.2 ± 0.6
CCC(CC)C(C)=C=O>>C/C=C/C(C)=C=O.CC  18.5 ± 0.4  116.5 ± 0.4